Calculated reaction energies (gas phase, no zero-point energy; products apart; ±0.5 kcal/mol)

reaction, reaction energy (kcal/mol)
N/C=C/C(O)C=O -> [NH2+]=C/C=C(/O)C[O-] | 35.6
N/C=C/C(O)C=O -> NC1CC(O)=CO1 | 0.7
N/C=C/C(O)C=O -> N/C=C/C=O.[C-]#[O+].[H][H] | 20.2
N/C=C/C(O)C=O -> N=CCC(O)C=O | -2.8
N/C=C/C(O)C=O -> N=CC1[C@H](O)[C@H]1O | 20.0
N/C=C/C(O)C=O -> N/C=C/C(O)=C\O | 7.2
N/C=C/C(O)C=O -> NC=C=CC=O.O | 25.2
C[Si](C)(C)C(C=O)/C=C\S -> C[Si](C)(C)[C@H]1C=CS[C@H]1O | -7.2
C[Si](C)(C)C(C=O)/C=C\S -> C[Si](C)(C)O/C=C\C=C/S | -17.7
C[Si](C)(C)C(C=O)/C=C\S -> C[SiH](C)C.O=C/C=C/C=S | 32.0
C[Si](C)(C)C(C=O)/C=C\S -> C=O.C[Si](C)(C)/C=C/C=S | 30.2
C[Si](C)(C)C(C=O)/C=C\S -> C[Si](C)(C)[C-]1C=C[SH+]OC1 | 47.8